Computed activation energies (gas phase, no zero-point energy; relative to separate molecules; from a machine-learned potential)

{
  "reactant": "C#CCc1ncccn1",
  "reactions_kcal_mol": [
    {
      "product": "C1=N[C@@]23CC2=C[C@@H]1C=N3",
      "barrier": 52.1,
      "error": 0.7
    },
    {
      "product": "C#C/C=C1/N=CC=CN1",
      "barrier": 68.5,
      "error": 0.6,
      "type": "[1,3] hydrogen shift"
    },
    {
      "product": "C#CC=C1N=CCC=N1",
      "barrier": 74.8,
      "error": 0.6,
      "type": "[1,5] hydrogen shift"
    },
    {
      "product": "C=C=CC1C=CN=C=N1",
      "barrier": 92.1,
      "error": 0.6,
      "type": "[3,3] sigmatropic shift"
    }
  ]
}

* * *

{
  "reactant": "CC(=O)c1ccnc(S)n1",
  "reactions_kcal_mol": [
    {
      "product": "CC(=O)c1cc[nH]c(=S)n1",
      "barrier": 31.9,
      "error": 0.7,
      "type": "[1,3] hydrogen shift"
    },
    {
      "product": "CC(=O)c1ccnc(=S)[nH]1",
      "barrier": 33.7,
      "error": 0.7,
      "type": "hydrogen shift"
    }
  ]
}

* * *

{
  "reactant": "CC(C)(C=N)C(=O)C#CF",
  "reactions_kcal_mol": [
    {
      "product": "CC(C)=CNC(F)=C=C=O",
      "barrier": 29.4,
      "error": 0.7,
      "type": "[3,3] sigmatropic shift"
    },
    {
      "product": "C#N.CC(C)=C(O)C#CF",
      "barrier": 37.9,
      "error": 0.7,
      "type": "loss of hydrogen cyanide"
    },
    {
      "product": "CC(C)(C#CC(=O)F)C=N",
      "barrier": 58.7,
      "error": 0.7,
      "type": "[1,3] shift of a group"
    }
  ]
}

* * *

{
  "reactant": "C=C(O)CN1CCS1",
  "reactions_kcal_mol": [
    {
      "product": "C=C(O)/C=N/CCS",
      "barrier": 42.2,
      "error": 2.1
    },
    {
      "product": "C=C=O.CN1CCS1",
      "barrier": 100.3,
      "error": 0.6,
      "type": "loss of ketene"
    }
  ]
}

* * *

{
  "reactant": "O=[N+]([O-])c1ccncn1",
  "reactions_kcal_mol": [
    {
      "product": "O=NOc1ccncn1",
      "barrier": 52.8,
      "error": 0.6,
      "type": "[1,2] shift of a group"
    },
    {
      "product": "O=NOC1C=C=NC=N1",
      "barrier": 131.8,
      "error": 0.6,
      "type": "[2,3] sigmatropic shift"
    }
  ]
}

* * *

{
  "reactant": "C=CSCBr.S=C=C1NCS1",
  "reactions_kcal_mol": [
    {
      "product": "[S-][C@]1(C2=[NH+]CS2)C[C@@H]1SCBr",
      "barrier": 2.6,
      "error": 0.8,
      "type": "[2+1] cycloaddition"
    },
    {
      "product": "C=C(SCBr)C1(C=S)NCS1",
      "barrier": 33.3,
      "error": 2.2,
      "type": "addition"
    },
    {
      "product": "C[CH-][S+](CBr)C(=S)C1=NCS1",
      "barrier": 38.3,
      "error": 2.1,
      "type": "addition"
    }
  ]
}